Loss of hydrogen sulfide, calculated (electronic energies, gas phase; products apart; closed-shell steps only)

(barrier, reaction energy; kcal/mol)
CCP[C@H](CS)[C@H](S)CN | C=C(PCC)C(S)CN.S | 76.0 ± 0.7 | 20.6 ± 0.7
C[C@H](S)C[C@@H]1CCO1 | C=CCC1CCO1.S | 72.2 ± 0.6 | 22.7 ± 0.6
CC(C)/C(ON)=C(\O)S | CC(C)C(=C=O)ON.S | 50.2 ± 0.7 | 20.5 ± 0.6
CCNC1(S)CC1=C=S | CC/N=C1\CC1=C=S.S | 50.1 ± 0.7 | 24.1 ± 0.6
C/C=C(\N)C(C)(O)S | C/C=C(\N)C(C)=O.S | 41.4 ± 0.6 | 3.7 ± 0.6
CC(N)(S)CCCN | CC(=N)CCCN.S | 37.5 ± 0.6 | 14.8 ± 0.6
C/C=C(\N)C(C)(O)S | C=C(O)/C(N)=C/C.S | 44.7 ± 0.6 | 18.6 ± 0.6
CC(=O)CC(C)(O)S | CC(=O)CC(C)=O.S | 48.0 ± 0.6 | 9.4 ± 0.6
C[C@](N)(Cl)[C@@H](O)S | CC(N)(Cl)C=O.S | 51.4 ± 0.5 | 14.7 ± 0.5
C/C=C(\NS)C(C)C | C=CC(=N)C(C)C.S | 46.2 ± 2.1 | 4.9 ± 0.6